Isomers, calculated energies in kcal/mol (gas phase, no zero-point energy; best shapes found; ±0.6 kcal/mol)

isomer,energy
CC#C/C(Cl)=C(\C)O,0.0
C=C=C=C(Cl)C(C)O,19.8
CC#C[C@@]1(Cl)O[C@H]1C,21.3
C=C=C[C@@]1(Cl)O[C@H]1C,21.7

isomer,energy
C/C=C(/C#N)OC(=O)Cl,0.0
C/C=C1N=C/1OC(=O)Cl,50.4
CC=C=C=NOC(=O)Cl,68.3

isomer,energy
O=C1CN1[SiH3],0.0
[SiH3]OC1=NC1,3.5
[SiH3]/N=C1\CO1,9.1

isomer,energy
C#CCC/N=C(\N)[O-],0.0
C#CCC/N=C(\[NH-])O,9.2
[O-]C1=NCC[C-]=C[NH2+]1,34.3